Isomers, calculated energies in kcal/mol (gas phase, no zero-point energy; best shapes found; ±0.6 kcal/mol)

isomer,energy
C=C1OCC(O)=C1C,0
C=C=C(C)C(=O)CO,15
C#CC(C)C(=O)CO,22
C=C=C(C)/C(O)=C/O,24
C#C/C(C)=C(/O)CO,27
C=C=C(C)C1(O)CO1,40
CC1=C=COCC1O,48

isomer,energy
CC1(C#C/N=C\C=O)CO1,0
CC1(/C=C2N=C\2C=O)CO1,10
C=C(C#CN=C=CO)CO,14
CC1(C=C=NC#CO)CO1,24
CC1(C#CN=C=CO)CO1,24

isomer,energy
CCCOC(=O)NNC,0
CNNC(=O)CCCO,7
CN/N=C(\O)CCCO,13
CNNC1(O)CCCO1,13
C=CCC(O)(O)NNC,22
CNC1(NO)CCCO1,32

isomer,energy
C=C(Cl)/C(Cl)=N/PC,0
C/P=N/C=C(\Cl)CCl,5
CPN=C=C(Cl)CCl,14